Calculated reaction energies (gas phase, electronic energies; products apart; machine-learned potential, ±1.9 kJ/mol)

From C#CCCC(=O)/C=C(\O)CC

| product | reaction energy (kJ/mol) | kind |
|---|---|---|
| C#CCC/C(O)=C/C(=O)CC | 1 | [1,5] hydrogen shift |
| C#CCC.CCC(=O)C=C=O | 105 |  |
| CC/C(O)=C/C1CC=C=CO1 | 170 |  |
| C#CCC/C(O)=C\C1(O)CC1 | 153 |  |